Easiest reactions found, calculated (gas phase, no zero-point energy; relative to separate molecules; products apart, ions in contact; closed-shell steps only; machine-learned potential)

reaction, barrier, reaction energy (kcal/mol)
C=C[C@H](NC)[C@@H](C)F>>C/C=C/C(C)F.C=N  56.1 ± 0.6  15.3 ± 0.6
C=C[C@H](NC)[C@@H](C)F>>C/C=C\C(C)F.C=N  58.9 ± 0.6  17.0 ± 0.6
C=C[C@H](NC)[C@@H](C)F>>C=C/C(=C/C)NC.F  61.3 ± 0.6  9.4 ± 0.6
C=C[C@H](NC)[C@@H](C)F>>C=CC(C=C)NC.F  63.2 ± 0.6  17.8 ± 0.6
C=C[C@H](NC)[C@@H](C)F>>C/C=C/NC.C=CF  65.7 ± 0.6  24.9 ± 0.6
C=C[C@H](NC)[C@@H](C)F>>C=[C-][C@H]([NH2+]C)[C@@H](C)F  72.4 ± 0.6  63.3 ± 0.6
C=C[C@H](NC)[C@@H](C)F>>C[C@@H](F)[C@@H]1CCCN1  73.0 ± 2.1  -18.2 ± 0.6
C=C[C@H](NC)[C@@H](C)F>>C[C@@H](F)[C@@H]1[C@H](C)N1C  75.2 ± 0.6  6.0 ± 0.6
C=C[C@H](NC)[C@@H](C)F>>C/N=C\C(C)F.C=C  78.2 ± 2.1  24.2 ± 0.6
OC/C=C1/CCC1OC[SiH3]>>O=C[SiH3].OCCC1=CCC1  51.9 ± 0.7  14.8 ± 0.7
OC/C=C1/CCC1OC[SiH3]>>C=CC1=C(OC[SiH3])CC1.O  70.9 ± 0.7  5.1 ± 0.7
OC/C=C1/CCC1OC[SiH3]>>C=C1CCC1OC[SiH3].C=O  75.8 ± 2.1  21.5 ± 0.7
OC/C=C1/CCC1OC[SiH3]>>OC[C@H]1[SiH2]CO[C@@H]2CC[C@@H]21  84.6 ± 0.7  -23.6 ± 0.7
OC/C=C1/CCC1OC[SiH3]>>C=CC1=CCC1OC[SiH3].O  86.9 ± 0.7  11.1 ± 0.7
C/N=C/C1=CC1.C=CCN(O)S>>C/N=C/C1(C/C=C/N(O)S)CC1  22.9 ± 0.8  -51.8 ± 0.8
C/N=C/C1=CC1.C=CCN(O)S>>CN=C=C1C[C@H]1[C@H](C)CN(O)S  38.6 ± 0.9  -32.6 ± 0.8
CC1=CCCSC1F>>CC1=CSCC=C1.F  55.8 ± 0.6  8.7 ± 0.6
CC1=CCCSC1F>>CC1=CSCCC1F  56.8 ± 0.6  -2.2 ± 0.6
CC1=CCCSC1F>>C=C/C=C(/C)C(F)S  73.1 ± 0.6  19.0 ± 0.6
CC1=CCCSC1F>>CC/C=C(/C)C(F)=S  79.5 ± 2.1  10.3 ± 0.6
CCC1=NNCN=C1C#N>>CCC1[N-]NC=[N+]=C1C#N  37.7 ± 0.7  10.5 ± 0.7
CCC1=NNCN=C1C#N>>CCC1=C(C#N)NCN=N1  52.0 ± 0.7  5.1 ± 0.7
CCC1=NNCN=C1C#N>>CCC1=C(C#N)N=CNN1  54.0 ± 0.7  2.5 ± 0.7
CCC1=NNCN=C1C#N>>CC[C-]1[NH+]=NCN=C1C#N  62.8 ± 0.7  14.6 ± 0.8
CCC1=NNCN=C1C#N>>N=C1CCC2=NNCN=C12  96.9 ± 0.8  -1.9 ± 0.7
C#C/C(=C/CO)C(C)C>>C#CC(=C)C(C)C.C=O  72.7 ± 2.0  18.0 ± 0.4
C#C/C(=C/CO)C(C)C>>C=C=C(C(C)C)C1CO1  76.6 ± 0.5  10.1 ± 0.4
C=NC(N)O>>C=NC=O.N  38.5 ± 0.3  9.4 ± 0.3
C=NC(N)O>>C=N.NC=O  45.8 ± 0.3  1.9 ± 0.3
C=NC(N)O>>C=NC=N.O  51.9 ± 0.3  13.5 ± 0.3
C=NC(N)O>>NC/N=C/O  54.5 ± 0.3  -5.0 ± 0.3
C=NC(N)O>>C=N.N=CO  57.3 ± 0.3  12.6 ± 0.3
CS[C@H](CO)[C@H](F)/C(N)=C/S>>CS[C@H](CO)[C@H](F)C(=N)CS  39.7 ± 0.8  2.6 ± 0.8
CS[C@H](CO)[C@H](F)/C(N)=C/S>>CS[C@@H]1CO[C@](N)(CS)[C@H]1F  45.5 ± 0.8  -7.2 ± 0.8
CS[C@H](CO)[C@H](F)/C(N)=C/S>>CS/C(=C/C(N)=C/S)CO.F  59.3 ± 0.8  11.0 ± 0.8
CS[C@H](CO)[C@H](F)/C(N)=C/S>>CS/C=C\O.N/C(=C\F)CS  65.6 ± 0.8  21.4 ± 0.8
CS[C@H](CO)[C@H](F)/C(N)=C/S>>C=C(SC)C(F)/C(N)=C/S.O  66.2 ± 0.8  11.9 ± 0.8
CC1(N)CCN1CCl>>C=NCCC(C)=[NH2+].[Cl-]  27.4 ± 0.6  1.5 ± 0.6
CC1(N)CCN1CCl>>CC(=N)CCNCCl  59.6 ± 0.6  -6.8 ± 0.6
CC1(N)CCN1CCl>>C/C(N)=N/CCl.C=C  71.3 ± 0.6  8.8 ± 0.6
CC1(N)CCN1CCl>>CC1=CCN1CCl.N  75.9 ± 0.6  28.0 ± 0.6
CCOSCC.N=C1[C-]=[NH+]C1=O>>CCOS[C@H](C)[C@H]1NC(=O)C1=N  40.6 ± 0.8  -65.0 ± 0.8
CCOSCC.N=C1[C-]=[NH+]C1=O>>CCOSCCC1NC(=O)C1=N  42.0 ± 0.8  -66.2 ± 0.8
CCOSCC.N=C1[C-]=[NH+]C1=O>>CCSOCCC1NC(=O)C1=N  42.5 ± 0.8  -65.3 ± 0.8
CONC#CCl.ClC1(Br)C[SiH2]1>>CON[C][C@]1(Cl)[SiH2]C[C@]1(Cl)Br  6.6 ± 0.8  -42.2 ± 0.8
C=NCC1=C(C)CCC1(C)F>>C#N.C=C1[C@H](C)CC[C@]1(C)F  45.1 ± 0.8  6.0 ± 0.8
C=NCC1=C(C)CCC1(C)F>>C=NCC1=C(C)CC=C1C.F  51.1 ± 0.8  12.8 ± 0.8
C=NCC1=C(C)CCC1(C)F>>C=[NH+][CH-]C1=C(C)CCC1(C)F  67.6 ± 0.8  24.5 ± 0.8
C=NCC1=C(C)CCC1(C)F>>C[C@]12CC[C@](C)(F)[C@H]1C=NC2  71.1 ± 0.8  -21.3 ± 0.8